[R]CC=O with methyl vinyl ether (addition): computed barriers against R (gas phase, no zero-point energy; relative to separate molecules; lowest routes found; ±0.6 kcal/mol)

R = silyl: C=COC.O=CC[SiH3] → COC(C)O/C=C\[SiH3]

| R | barrier (kcal/mol) | reaction energy (kcal/mol) |
|---|---|---|
| vinyl | 29 | -18 |
| methylsulfonyl | 32 | -12 |
| silyl | 32 | -13 |
| chloromethyl | 33 | -12 |
| H | 36 | -11 |
| methylthio | 37 | -12 |